Easiest reactions found, calculated (gas phase, no zero-point energy; products apart; closed-shell steps only; machine-learned potential, ±0.4 kcal/mol)

From CC/C=C/C(O)C(C)C
1. C=CC.CCC/C=C/O; Ea = 62.5 kcal/mol   energy change 24.9 kcal/mol  (loss of propene)
2. CCC[C@H]1O[C@@H]1C(C)C; Ea = 71.0 kcal/mol   energy change 9.6 kcal/mol
3. CCC[C@H]1C[C@@H](C)[C@@H]1O; Ea = 100.8 kcal/mol   energy change 3.0 kcal/mol
4. CCC.CCC=C=CO; Ea = 122.0 kcal/mol   energy change 37.1 kcal/mol